Calculated reaction energies (gas phase, no zero-point energy; products apart, ions in contact; closed-shell steps only; machine-learned potential)

CC1N=CCCN1
* C/C=N/C=C\CN, ΔE = 57 ± 2 kJ/mol
* C=CNCCC=N, ΔE = 70 ± 2 kJ/mol
* C/C=N\CCC=N, ΔE = 61 ± 2 kJ/mol
* C=C/N=C\CCN, ΔE = 81 ± 2 kJ/mol
* C/C=N/CCC=N, ΔE = 46 ± 2 kJ/mol
* [C-]#[N+]C(C)NCC, ΔE = 75 ± 2 kJ/mol

CC/C(=C\O)C(C)(O)O
* CC/C(=C\O)C(C)=O.O, ΔE = 6 ± 2 kJ/mol  (loss of water)
* C.C=C(C=O)C(C)(O)O, ΔE = 40 ± 2 kJ/mol  (loss of methane)
* CCC(C=O)C(C)(O)O, ΔE = -38 ± 2 kJ/mol  ([1,3] hydrogen shift)
* CC/C(C=O)=C(/C)O.O, ΔE = 19 ± 2 kJ/mol  (loss of water)
* CC(=O)O.CC/C=C\O, ΔE = -6 ± 2 kJ/mol  (loss of acetic acid)

CCNO[C@@H](F)O[C@@H]1NN1F
* CCNOC(F)OC1N=N1.F, ΔE = -133 ± 3 kJ/mol  (loss of hydrogen fluoride)

SN=C1CNC1
* [S-][NH+]=C1CNC1, ΔE = 31 ± 2 kJ/mol  ([1,2] hydrogen shift)
* C=[NH+]CC#N.[SH-], ΔE = 169 ± 9 kJ/mol
* CNCC#[N+][S-], ΔE = -15 ± 2 kJ/mol
* SNC12CN1C2, ΔE = 98 ± 2 kJ/mol
* SNC1=CNC1, ΔE = 44 ± 2 kJ/mol  ([1,3] hydrogen shift)